Easiest reactions found, calculated (electronic energies, gas phase; relative to separate molecules; ±4 kJ/mol)

Reactant: C=CC=C.O=C1C=CC(=O)C(Br)=C1
Product: O=C1C(Br)=CC(=O)[C@H]2CC=CC[C@@H]12
Barrier: 58 kJ/mol
Reaction energy: -170 kJ/mol